Lowest calculated barriers found (gas phase, electronic energies; products apart; closed-shell steps only; ±0.8 kcal/mol)

reactant: CC1=CCNN1C(F)(Cl)CCl
product: CC1=CCNN1/C(Cl)=C/Cl.F
reaction energy: 21.8 kcal/mol
barrier: 52.3 kcal/mol

reactant: CC1=CCNN1C(F)(Cl)CCl
product: CC1=[N+](C(F)(Cl)CCl)[N-]CC1
reaction energy: 22.6 kcal/mol
barrier: 57.8 kcal/mol

reactant: CC1=CCNN1C(F)(Cl)CCl
product: C=C(F)Cl.Cc1cc[nH]n1.Cl
reaction energy: 6.1 kcal/mol
barrier: 62.5 kcal/mol

reactant: CC1=CCNN1C(F)(Cl)CCl
product: CC1=NNCC1.F/C(Cl)=C/Cl
reaction energy: 20.9 kcal/mol
barrier: 64.7 kcal/mol

reactant: CC1=CCNN1C(F)(Cl)CCl
product: CC1=NNCC1.F/C(Cl)=C\Cl
reaction energy: 20.6 kcal/mol
barrier: 65.9 kcal/mol